Calculated reactions (gas phase, electronic energies; closed-shell steps only)

Start: C=C(C)c1ccc(S(C)=O)s1

| product | barrier (eV) | kind |
|---|---|---|
| C=C(C)C(=S)C1C=[C-][S+](C)O1 | 4.67 ± 0.09 | sigmatropic shift |

---

Start: CC(=O)Nc1ccc([SiH3])s1

| product | barrier (eV) | kind |
|---|---|---|
| C/C(O)=N\c1ccc([SiH3])s1 | 1.88 ± 0.03 | [1,3] hydrogen shift |
| CC(=O)/N=C1/CC=C([SiH3])S1 | 3.34 ± 0.03 | [1,3] hydrogen shift |
| C/C(O)=N/c1ccc([SiH3])s1 | 3.35 ± 0.03 |  |
| C=C=O.Nc1ccc([SiH3])s1 | 3.45 ± 0.03 | loss of ketene |
| CC([O-])/N=C1\C=CC([SiH3])=[S+]1 | 3.53 ± 0.03 | [1,2] hydrogen shift |
| C.O=C=Nc1ccc([SiH3])s1 | 3.67 ± 0.03 | loss of methane |

---

Start: CC(=O)Nc1ccc(C#N)s1

| product | barrier (eV) | kind |
|---|---|---|
| CC(=O)/N=C1/CC=C(C#N)S1 | 3.39 ± 0.03 | [1,3] hydrogen shift |
| CC(=O)/N=C1\CC=C(C#N)S1 | 3.45 ± 0.03 |  |
| CC([O-])/N=C1\C=CC(C#N)=[S+]1 | 3.62 ± 0.03 | [1,2] hydrogen shift |
| C.N#Cc1ccc(N=C=O)s1 | 3.69 ± 0.03 | loss of methane |
| CC12NC1(/C=C\C(=S)C#N)O2 | 3.78 ± 0.03 |  |

---

Start: O=C(O)c1ccc(C2CC2)s1

| product | barrier (eV) | kind |
|---|---|---|
| C/C=C/c1ccc(C(=O)O)s1 | 2.65 ± 0.09 |  |
| C=CCc1ccc(C(=O)O)s1 | 2.67 ± 0.09 |  |
| O=C=O.c1csc(C2CC2)c1 | 2.89 ± 0.03 | loss of carbon dioxide |
| C=C(C)c1ccc(C(=O)O)s1 | 3.13 ± 0.09 |  |
| O=C(O)C12C=CC(=CCC1)S2 | 3.98 ± 0.03 | [1,5] shift of a group |
| O=C(O)C=C=CC(=S)C1CC1 | 4.67 ± 0.03 |  |

---

Start: Nc1ccc(CCO)s1

| product | barrier (eV) | kind |
|---|---|---|
| C=C1CC=C(N)S1.C=O | 2.28 ± 0.03 | loss of formaldehyde |
| C=Cc1ccc(N)s1.O | 3.07 ± 0.03 | loss of water |
| NC1=CCC2(CCO2)S1 | 3.25 ± 0.03 |  |
| C=C1C=CC(N)S1.C=O | 3.30 ± 0.03 | loss of formaldehyde |
| N/C(S)=C/C=C=CCO | 3.70 ± 0.03 |  |
| NC(=S)C=C=CCCO | 3.87 ± 0.03 |  |
| C=O.Cc1ccc(N)s1 | 4.04 ± 0.03 | loss of formaldehyde |
| N=C1C=CC(CCO)S1 | 4.45 ± 0.03 | [1,5] hydrogen shift |

---

Start: [SiH3]c1cccs1

| product | barrier (eV) | kind |
|---|---|---|
| [SiH2-]C1C=CC=[S+]1 | 3.06 ± 0.02 | [1,2] hydrogen shift |
| [SiH2]=C1C=CCS1 | 3.47 ± 0.02 | [1,5] hydrogen shift |
| C1=C[C@H]2[SiH2][C@H]2S1 | 3.55 ± 0.02 |  |
| [SiH3]C1=[SH]#CC=C1 | 3.83 ± 0.02 | [1,2] hydrogen shift |
| C1=C[SiH2]SC=C1 | 4.17 ± 0.02 |  |